Calculated barriers (gas phase, no zero-point energy; relative to separate molecules; closed-shell steps only; from a machine-learned potential)

Start: CCCC(C)(N)N

| product | barrier (eV) | kind |
|---|---|---|
| CCCC(C)=N.N | 2.49 ± 0.02 | loss of ammonia |
| CC/C=C(/C)N.N | 3.10 ± 0.02 | loss of ammonia |
| C=C(N)CCC.N | 3.12 ± 0.02 | loss of ammonia |
| C.CCCC(=N)N | 3.73 ± 0.02 | loss of methane |
| CC(=N)N.CCC | 3.89 ± 0.02 |  |

* * *

Start: C[C@@]1(O)C=C[C@@H](P)[C@H]1Cl

| product | barrier (eV) | kind |
|---|---|---|
| C[C@@]1(O)C[C@H]2P[C@H]2[C@H]1Cl | 2.47 ± 0.03 |  |
| CC1=CC=C(P)C1Cl.O | 2.56 ± 0.03 | loss of water |
| C=C1C=C[C@@H](P)[C@H]1Cl.O | 2.89 ± 0.03 | loss of water |
| C[C@@]12O[C@@H]1C[C@@H](P)[C@H]2Cl | 3.16 ± 0.03 |  |
| C=C[C@@H](P)[C@@H](Cl)C(C)=O | 3.29 ± 0.09 |  |
| CC(=O)/C=C\C(P)CCl | 3.79 ± 0.03 |  |

* * *

Start: NC(CF)C[SiH2]O

| product | barrier (eV) | kind |
|---|---|---|
| C=CCF.N[SiH2]O | 1.90 ± 0.02 |  |
| C=C(N)CF.O[SiH3] | 2.78 ± 0.02 |  |
| C=C(N)C[SiH2]O.F | 2.81 ± 0.02 | loss of hydrogen fluoride |
| N.O[SiH2]/C=C/CF | 2.86 ± 0.02 | loss of ammonia |
| NCC(F)C[SiH2]O | 2.92 ± 0.02 |  |
| NC1CC1.O[SiH2]F | 3.00 ± 0.02 |  |

* * *

Start: C=C(CN)CCNO

| product | barrier (eV) | kind |
|---|---|---|
| C=C(C)CN.C=NO | 1.94 ± 0.02 |  |
| CC1(CN)CCNO1 | 2.22 ± 0.02 |  |
| C=C(CN)CC=N.O | 2.71 ± 0.02 | loss of water |
| NCC1CCNOC1 | 3.02 ± 0.02 |  |

* * *

Start: CN1OC(=S)P1#[N+][O-].NCSNN

| product | barrier (eV) | kind |
|---|---|---|
| CN(O)P(#[N+][O-])C(=S)N(N)SCN | 1.22 ± 0.10 |  |

* * *

Start: CCC1N/C1=C(/N)Cl

| product | barrier (eV) | kind |
|---|---|---|
| CC/C=C(/[NH-])C(=[NH2+])Cl | 1.36 ± 0.02 | ring opening |
| CCC1NC1=C=N.Cl | 1.55 ± 0.02 | loss of hydrogen chloride |
| CC[C@@H]1[C@@H]2N1[C@@]2(N)Cl | 2.75 ± 0.03 |  |
| CCC1N=C1C(=N)Cl.[H][H] | 4.41 ± 0.02 | loss of hydrogen |